Loss of methanethiol, calculated (electronic energies, gas phase; products apart; closed-shell steps only; ±3 kJ/mol)

barrier, reaction energy in kJ/mol
CSC/N=C(\O)OC(C)=S → C=NC(=O)OC(C)=S.CS: 92, +53
CSC(O)/C(O)=C(\C)O → C/C(O)=C(/O)C=O.CS: 170, +23
CS/C(O)=C(\C)CC(N)ON → CC(=C=O)CC(N)ON.CS: 214, +100
CS/C(N)=C1\OCCN1C → CN1CCOC1=C=N.CS: 286, +166
CS[C@@H]1C[C@H]2CCC[C@@H]1C2 → C1=C[C@H]2CCC[C@@H]1C2.CS: 300, +132
CS/C=C(\C)SC → C=C=CSC.CS: 370, +155